Computed activation energies (electronic energies, gas phase; closed-shell steps only)

reaction, barrier (kcal/mol)
CC1(C)SCOCS1 -> C=O.[CH2-][S+]1SC1(C)C | 55.6 ± 0.6
CC1(C)SCOCS1 -> C=O.C=S.CC(C)=S | 58.2 ± 0.6
CC1(C)SCOCS1 -> C=C(C)SCOCS | 59.7 ± 0.6
CC1(C)SCOCS1 -> CC(C)SCOC=S | 65.7 ± 2.1
CC1(C)SCOCS1 -> C[C-](C)[S+]1COCS1 | 68.5 ± 2.1
CC1(C)SCOCS1 -> C=S.CC1(C)OCS1 | 86.0 ± 2.1